Lowest calculated barriers found (gas phase, no zero-point energy; products apart; closed-shell steps only)

COC#CC(C)(C)[SiH3]

| product | barrier (kJ/mol) | reaction energy (kJ/mol) | kind |
|---|---|---|---|
| COC([SiH3])=C=C(C)C | 174 ± 2 | -58 ± 2 | [1,3] shift of a group |
| CC(=C=O)C(C)(C)[SiH3] | 222 ± 9 | -162 ± 2 | [1,3] shift of a group |
| COC(C)=C=C(C)[SiH3] | 317 ± 9 | -64 ± 2 | [1,3] shift of a group |

CN(C)c1cc(C2CO2)no1

| product | barrier (kJ/mol) | reaction energy (kJ/mol) | kind |
|---|---|---|---|
| CC(=O)c1cc(N(C)C)on1 | 268 ± 9 | -123 ± 3 |  |

NC(=O)c1ccno1

| product | barrier (kJ/mol) | reaction energy (kJ/mol) | kind |
|---|---|---|---|
| N=C(O)c1ccno1 | 200 ± 2 | 51 ± 2 | [1,3] hydrogen shift |
| N=C=CC(=O)C(N)=O | 243 ± 2 | -24 ± 2 |  |
| N=C=O.c1cnoc1 | 346 ± 2 | 76 ± 2 | loss of isocyanic acid |

C=CCC[C@H]1C[C@@](C)(F)O1

| product | barrier (kJ/mol) | reaction energy (kJ/mol) | kind |
|---|---|---|---|
| C=CCCC1CC(=C)O1.F | 225 ± 3 | 95 ± 3 | loss of hydrogen fluoride |
| C=CCCC=C.CC(=O)F | 237 ± 3 | 8 ± 3 | retro-[2+2] cycloaddition |
| C=C(C)F.C=CCCC=O | 273 ± 3 | 73 ± 3 | retro-[2+2] cycloaddition |
| C=CCCC(O)CC(=C)F | 295 ± 3 | 19 ± 3 |  |
| C=CCC[C@H]1[CH-][C@@](C)(F)[OH+]1 | 392 ± 3 | 359 ± 3 | hydrogen shift |